Computed reactant, transition state and product (gas phase, no zero-point energy; ±3 kJ/mol)

CC1(O)C=CC=CN1N → C\C(O)=C/C=C\C=N\N (ring opening)

Start (Å)
C 0.8 1.0 1.6
C 0.2 -0.1 0.6
O -0.5 -1.0 1.5
C 1.3 -0.8 -0.2
C 1.1 -1.2 -1.4
C -0.2 -0.9 -2.1
C -1.0 -0.0 -1.5
N -0.7 0.5 -0.3
N -1.8 1.3 0.2
H 1.6 0.5 2.2
H 1.2 1.8 1.0
H 0.0 1.3 2.2
H -0.6 -1.8 0.9
H 2.2 -1.0 0.4
H 1.8 -1.8 -1.9
H -0.4 -1.3 -3.1
H -1.9 0.3 -2.0
H -1.4 2.2 0.6
H -2.1 0.8 1.0

Saddle point (Å), 125 kJ/mol above the start
C 1.1 1.3 0.8
C 0.6 -0.1 0.9
O 0.2 -0.4 2.2
C 1.0 -1.2 0.1
C 1.1 -1.1 -1.3
C 0.2 -0.3 -2.0
C -1.0 0.2 -1.4
N -1.1 0.5 -0.1
N -2.4 0.6 0.3
H 2.1 1.3 1.4
H 1.3 1.5 -0.2
H 0.4 2.0 1.2
H -0.0 -1.3 2.3
H 1.3 -2.1 0.6
H 1.7 -1.8 -1.8
H 0.2 -0.4 -3.1
H -1.9 0.3 -2.0
H -2.4 0.8 1.3
H -2.9 -0.3 0.2

Product (Å), 74 kJ/mol from the start
C 1.1 1.2 0.9
C 1.2 -0.3 1.2
O 1.3 -0.4 2.6
C 1.1 -1.3 0.4
C 0.9 -1.2 -1.1
C 0.0 -0.6 -1.8
C -1.2 0.1 -1.4
N -1.5 0.3 -0.2
N -2.7 1.0 -0.0
H 1.9 1.7 1.3
H 1.1 1.3 -0.2
H 0.2 1.6 1.2
H 1.3 -1.4 2.7
H 1.3 -2.3 0.8
H 1.7 -1.8 -1.7
H 0.1 -0.7 -2.9
H -1.8 0.5 -2.2
H -3.1 0.8 0.8
H -3.4 0.9 -0.8

Bond lengths, start to saddle to product (Å; atoms in order): C2–N8 1.45, 2.13, 3.12


C#COC(F)C(C)(C)N → CC(C)(N)C(F)C=C=O ([1,3] shift of a group)

Start (Å)
C 2.0 -3.2 -1.0
C 1.5 -2.3 -0.4
O 0.9 -1.3 0.3
C 0.5 -0.2 -0.5
F 1.6 0.4 -1.0
C -0.4 0.7 0.3
C -1.6 -0.1 0.8
C -0.8 1.9 -0.6
N 0.4 1.2 1.5
H 2.4 -4.0 -1.5
H -0.1 -0.7 -1.4
H -2.2 0.6 1.4
H -2.2 -0.5 0.0
H -1.3 -0.9 1.5
H -1.4 1.5 -1.4
H -1.5 2.5 0.0
H 0.0 2.4 -0.9
H 1.2 1.7 1.1
H 0.7 0.5 2.0

Saddle point (Å), 273 kJ/mol above the start
C 0.9 -2.8 -0.6
C 1.3 -2.1 0.3
O 1.7 -1.2 1.1
C 0.7 0.0 -0.7
F 1.9 0.6 -0.8
C -0.2 0.6 0.2
C -1.3 -0.4 0.6
C -0.9 1.7 -0.7
N 0.3 1.3 1.3
H 0.9 -3.6 -1.3
H 0.5 -0.7 -1.5
H -2.1 0.2 1.1
H -1.7 -0.9 -0.2
H -0.9 -1.1 1.3
H -1.4 1.2 -1.6
H -1.6 2.2 -0.1
H -0.2 2.4 -1.1
H 0.9 2.1 1.1
H 0.9 0.6 1.9

Product (Å), -143 kJ/mol from the start
C 1.4 -1.4 -0.1
C 2.0 -1.3 1.0
O 2.6 -1.1 2.0
C 0.7 -0.4 -0.8
F 1.6 0.6 -1.3
C -0.4 0.4 -0.0
C -1.5 -0.6 0.5
C -1.0 1.4 -0.9
N 0.1 1.1 1.1
H 1.5 -2.4 -0.5
H 0.2 -0.8 -1.7
H -2.3 -0.0 0.9
H -1.9 -1.1 -0.4
H -1.1 -1.3 1.2
H -1.5 1.0 -1.8
H -1.8 2.0 -0.4
H -0.3 2.2 -1.3
H 1.0 1.6 0.9
H 0.4 0.4 1.9

Changing bonds at start, saddle and product (Å; atoms numbered as listed): O3–C4 1.41, 2.38, 3.54; C1–C4 3.36, 2.81, 1.49